Reactions found by calculation (electronic energies, gas phase; products apart; ±0.7 kcal/mol)

CP1C[N:3](C=[O:4])[C:2]([NH:1]C)=N1>>CP(C/[N:3]=C/[OH:4])N=[C:2]=[N:1]C
broken N1-H5, C2-N3; formed O4-H5
Ea = 41 kcal/mol, reaction energy +31 kcal/mol

CP1CN(C=O)C([NH:1]C)=[N:2]1>>CP1CN(C=O)/C(=[N:1]\C)[NH:2]1
broken N1-H3; formed N2-H3
Ea = 55 kcal/mol, reaction energy +7 kcal/mol

CP1C[N:3](C=O)[C:2]([NH:1]C)=N1>>CP(C[NH:3]C=O)N=[C:2]=[N:1]C
broken N1-H4, C2-N3; formed N3-H4
Ea = 74 kcal/mol, reaction energy +19 kcal/mol

CNC1=NP(C)[CH2:1][N:2]1[CH:3]=O>>CNc1np(C)[cH:1][n:2]1.O=[CH2:3]
broken C1-H4, N2-C3; formed C3-H4
Ea = 84 kcal/mol, reaction energy +36 kcal/mol

CNC1=NP([CH3:1])CN1[CH:2]=[O:3]>>CNC1=NP2CN1[CH:2]([OH:3])[CH2:1]2
broken C1-H4; formed C1-C2, O3-H4
Ea = 90 kcal/mol, reaction energy +16 kcal/mol

C=CC(=[CH2:1])[CH:2](N=C)[CH2:3][OH:4]>>C=C/C([CH3:1])=[CH:2]\N=C.[CH2:3]=[O:4]
broken C2-C3, O4-H5; formed C1-H5
Ea = 40 kcal/mol, reaction energy +12 kcal/mol

C=[C:2](C=[CH2:1])[CH:3](CO)N=[CH2:4]>>C=[C:2]=C[CH2:1][CH2:4]/N=[CH:3]\CO
broken C2-C3; formed C1-C4
Ea = 43 kcal/mol, reaction energy +15 kcal/mol

C=CC(=C)[CH:1](N=[CH2:4])[CH2:2][OH:3]>>C=CC(=C)/[CH:1]=N/[CH3:4].[CH2:2]=[O:3]
broken C1-C2, O3-H5; formed C4-H5
Ea = 46 kcal/mol, reaction energy +14 kcal/mol

C=CC(=C)C(C[OH:1])[N:2]=[CH2:3]>>C=CC(=C)C1C[O:1][CH2:3][NH:2]1
broken O1-H4; formed O1-C3, N2-H4
Ea = 59 kcal/mol, reaction energy -9 kcal/mol

C=NC(C[OH:3])C(=C)[CH:2]=[CH2:1]>>C=NC1C[O:3][CH2:1][CH2:2]C1=C
broken O3-H4; formed C1-O3, C2-H4
Ea = 65 kcal/mol, reaction energy -12 kcal/mol